Computed reactant, transition state and product (gas phase, no zero-point energy; ±3 kJ/mol)

C/C=C/C(C)(CC)OC → C=C.CC/C=C(\C)OC (loss of ethylene)

Start (Å)
C 2.783 0.453 1.397
C 1.328 0.258 1.106
C 0.837 -0.068 -0.089
C -0.613 -0.248 -0.454
C -1.554 -0.211 0.741
C -1.013 0.795 -1.501
C -1.016 2.233 -1.003
O -0.754 -1.487 -1.168
C -0.467 -2.651 -0.424
H 3.389 0.280 0.509
H 2.975 1.466 1.752
H 3.118 -0.228 2.181
H 0.647 0.404 1.939
H 1.519 -0.216 -0.922
H -1.513 0.756 1.240
H -1.298 -0.972 1.475
H -2.573 -0.382 0.399
H -2.002 0.516 -1.868
H -0.324 0.691 -2.342
H -1.801 2.402 -0.268
H -1.189 2.919 -1.830
H -0.062 2.495 -0.544
H 0.497 -2.579 0.085
H -1.241 -2.864 0.316
H -0.431 -3.471 -1.136

Saddle point (Å), 261 kJ/mol above the start
C 2.470 1.378 1.008
C 1.063 0.840 0.876
C 0.831 -0.297 0.063
C -0.475 -0.680 -0.226
C -1.556 -0.618 0.829
C -1.030 0.904 -1.382
C -0.656 2.130 -0.814
O -0.646 -1.680 -1.183
C -0.585 -2.989 -0.642
H 2.989 1.344 0.051
H 2.464 2.412 1.348
H 3.052 0.798 1.726
H 0.493 0.882 1.801
H 1.578 -0.569 -0.676
H -1.624 0.382 1.250
H -1.357 -1.314 1.645
H -2.518 -0.869 0.385
H -2.060 0.586 -1.308
H -0.529 0.564 -2.277
H -1.370 2.671 -0.205
H 0.073 2.748 -1.323
H 0.347 1.669 0.190
H 0.367 -3.154 -0.132
H -1.402 -3.173 0.060
H -0.676 -3.676 -1.478

Product (Å), 108 kJ/mol from the start
C 2.699 1.187 1.140
C 1.227 1.100 0.745
C 0.943 -0.117 -0.077
C -0.054 -0.991 0.083
C -1.104 -0.974 1.147
C -1.766 1.443 -1.729
C -1.703 2.767 -1.609
O -0.197 -1.958 -0.893
C -0.475 -3.265 -0.425
H 3.335 1.177 0.255
H 2.906 2.103 1.691
H 2.985 0.339 1.761
H 0.608 1.120 1.641
H 1.595 -0.292 -0.927
H -1.025 -0.082 1.759
H -1.026 -1.842 1.804
H -2.095 -0.993 0.692
H -2.572 0.876 -1.282
H -1.016 0.882 -2.268
H -2.451 3.321 -1.063
H -0.899 3.335 -2.056
H 0.960 1.989 0.166
H 0.280 -3.593 0.293
H -1.462 -3.333 0.034
H -0.446 -3.913 -1.295

Bond lengths, start to saddle to product (Å; atoms in order): C4–C6 1.53, 2.04, 3.48; C7–H22 1.09, 1.49, 3.29; C2–H22 3.11, 1.29, 1.09


CC[C@H](N)[C@@](N)(O)C[SiH3] → CCC(N)C(=O)C[SiH3].N (loss of ammonia)

Start (Å)
C -2.180 -1.137 2.283
C -0.833 -1.064 1.578
C -0.864 -0.131 0.368
N -1.763 -0.704 -0.624
C 0.554 0.156 -0.190
N 1.396 0.636 0.893
O 1.134 -1.048 -0.682
C 0.515 1.101 -1.392
Si 2.136 1.183 -2.340
H -2.150 -1.844 3.110
H -2.957 -1.444 1.588
H -2.456 -0.162 2.690
H -0.059 -0.742 2.275
H -0.551 -2.061 1.229
H -1.288 0.830 0.679
H -1.281 -1.451 -1.111
H -2.036 -0.022 -1.316
H 0.905 1.317 1.458
H 2.229 1.079 0.527
H 1.451 -1.525 0.090
H -0.243 0.772 -2.106
H 0.226 2.099 -1.054
H 2.304 0.030 -3.238
H 3.289 1.253 -1.416
H 2.141 2.417 -3.153

Saddle point (Å), 163 kJ/mol above the start
C -2.315 -1.111 2.170
C -0.917 -0.931 1.598
C -0.910 -0.074 0.332
N -1.764 -0.722 -0.659
C 0.501 0.112 -0.274
N 1.552 0.413 0.831
O 1.070 -1.066 -0.679
C 0.562 1.202 -1.344
Si 2.109 0.980 -2.389
H -2.287 -1.717 3.075
H -2.963 -1.593 1.444
H -2.757 -0.146 2.426
H -0.289 -0.482 2.374
H -0.473 -1.897 1.352
H -1.339 0.907 0.561
H -1.216 -1.466 -1.082
H -2.011 -0.081 -1.400
H 1.212 0.536 1.776
H 2.208 1.142 0.577
H 1.837 -0.658 0.410
H -0.292 1.077 -2.014
H 0.480 2.206 -0.920
H 2.022 -0.156 -3.315
H 3.300 0.852 -1.519
H 2.295 2.215 -3.186

Product (Å), 11 kJ/mol from the start
C -2.303 -1.212 2.067
C -1.014 -1.190 1.260
C -1.122 -0.313 0.023
N -2.098 -0.883 -0.912
C 0.221 -0.163 -0.684
N 1.984 1.049 1.553
O 1.037 -1.065 -0.681
C 0.470 1.111 -1.450
Si 2.104 1.051 -2.371
H -2.208 -1.869 2.931
H -3.134 -1.560 1.458
H -2.548 -0.214 2.432
H -0.190 -0.822 1.872
H -0.737 -2.198 0.944
H -1.481 0.678 0.307
H -1.734 -1.748 -1.293
H -2.272 -0.260 -1.690
H 1.948 1.030 2.564
H 2.793 1.605 1.306
H 2.185 0.104 1.249
H -0.362 1.300 -2.135
H 0.464 1.932 -0.728
H 2.108 -0.041 -3.360
H 3.229 0.889 -1.433
H 2.278 2.333 -3.086

Bond lengths, start to saddle to product (Å; atoms in order): C5–N6 1.45, 1.56, 3.10; O7–H20 0.96, 1.39, 2.53; N6–H20 2.31, 1.18, 1.01


NOC1(O[SiH3])ONCS1 → NOC(=O)SCNO[SiH3]

Start (Å)
N 0.762 -1.626 -1.817
O -0.449 -0.860 -1.788
C -0.417 -0.082 -0.650
O 0.624 0.819 -0.706
Si 1.840 1.027 0.400
O -1.646 0.584 -0.680
N -1.957 1.036 0.627
C -1.869 -0.145 1.458
S -0.386 -1.068 0.918
H 0.434 -2.559 -2.038
H 1.250 -1.282 -2.638
H 2.601 -0.205 0.649
H 1.317 1.567 1.669
H 2.696 2.037 -0.241
H -1.206 1.679 0.876
H -1.781 0.146 2.501
H -2.753 -0.757 1.301

Saddle point (Å), 138 kJ/mol above the start
N 0.247 -2.041 -2.007
O -0.396 -0.873 -1.450
C 0.381 -0.525 -0.349
O 1.555 -0.123 -0.537
Si 1.169 1.824 0.225
O -0.377 0.938 0.010
N -1.302 0.901 1.121
C -1.619 -0.521 1.231
S -0.070 -1.458 1.152
H -0.523 -2.496 -2.484
H 0.859 -1.663 -2.725
H 1.940 1.382 1.393
H 0.454 3.032 0.724
H 1.853 2.280 -0.984
H -0.729 1.142 1.930
H -2.114 -0.691 2.184
H -2.269 -0.799 0.407

Product (Å), -34 kJ/mol from the start
N 0.158 -1.022 -2.541
O -0.196 -1.156 -1.151
C 0.711 -1.845 -0.428
O 1.674 -2.397 -0.885
Si -0.231 2.346 -0.028
O 0.492 1.043 0.708
N -0.385 0.678 1.794
C -0.928 -0.630 1.518
S 0.297 -1.958 1.283
H 0.741 -0.188 -2.553
H 0.802 -1.794 -2.712
H -0.242 3.523 0.856
H -1.606 2.011 -0.435
H 0.614 2.593 -1.209
H 0.242 0.621 2.590
H -1.514 -0.926 2.388
H -1.573 -0.585 0.648

Changing bonds at start, saddle and product (Å; atoms numbered as listed): C3–O6 1.40, 1.69, 3.11; O4–Si5 1.66, 2.13, 5.18; Si5–O6 3.68, 1.79, 1.66